Calculated reactions, lowest barriers found (gas phase, no zero-point energy; reactants and products apart)

Start: CC(O)C1=NCCNC1
1. C[C@H]1O[C@@]12CNCCN2; barrier 202 ± 3 kJ/mol   reaction energy 73 ± 3 kJ/mol
2. C=N.C=NC(=C)C(C)O; barrier 250 ± 3 kJ/mol   reaction energy 174 ± 3 kJ/mol  (retro-[4+2] cycloaddition)
3. C=CC1=NCCNC1.O; barrier 294 ± 3 kJ/mol   reaction energy 65 ± 3 kJ/mol  (loss of water)
4. C=NC[C@H](N=C)[C@@H](C)O; barrier 327 ± 3 kJ/mol   reaction energy 87 ± 3 kJ/mol
5. C1=NCCNC1.CC=O; barrier 411 ± 3 kJ/mol   reaction energy 88 ± 3 kJ/mol  (loss of acetaldehyde)

Start: CC#C[C@H]1C(=O)[C@@H]1N
1. CC#C/C=C(/[O-])C=[NH2+]; barrier 15 ± 2 kJ/mol   reaction energy -54 ± 2 kJ/mol  (ring opening)
2. CC#C/C=C(\N)C=O; barrier 216 ± 2 kJ/mol   reaction energy -157 ± 2 kJ/mol
3. C=C=C1[C@@H]2[C@@H](N)[C@]12O; barrier 257 ± 2 kJ/mol   reaction energy 104 ± 2 kJ/mol

Start: CN[C@]1(C)C(=O)O[C@H]1O
1. CN/C(C)=C/O.O=C=O; barrier 153 ± 3 kJ/mol   reaction energy -35 ± 3 kJ/mol  (retro-[2+2] cycloaddition)

Start: COB1[C@H]2S[C@H]12
1. COB1C2[CH-][S+]12; barrier 6 ± 2 kJ/mol   reaction energy -81 ± 2 kJ/mol  ([1,2] shift of a group)
2. COBC1[C]S1; barrier 22 ± 2 kJ/mol   reaction energy -101 ± 2 kJ/mol
3. C1OB1C1CS1; barrier 203 ± 2 kJ/mol   reaction energy -252 ± 2 kJ/mol

Start: C=N[C@H](C)N[C@@](N)(S)CC
1. C=N[C@H](C)[NH2+][C@@](N)([S-])CC; barrier 127 ± 3 kJ/mol   reaction energy 54 ± 3 kJ/mol  ([1,3] hydrogen shift)
2. C=NC(C)NC(N)=S.CC; barrier 307 ± 3 kJ/mol   reaction energy -27 ± 3 kJ/mol  (loss of ethane)

Start: CC1CCPO1.NCOP1BC1
1. CBP(CC1CCPO1)OCN; barrier 165 ± 9 kJ/mol   reaction energy -151 ± 4 kJ/mol